Easiest reactions found, calculated (gas phase, electronic energies; products apart; ±2 kJ/mol)

**C=C(O)C(N)C1=C(O)C1**

| product | barrier (kJ/mol) | reaction energy (kJ/mol) | kind |
|---|---|---|---|
| C[C@]1(O)[C@@H](N)[C@@]12CC2=O | 119 | -38 |  |
| C=C=O.N/C=C1\CC1O | 227 | +18 | loss of ketene |
| CC(=O)C(N)C1=C(O)C1 | 250 | -44 | [1,3] hydrogen shift |
| C=C(O)C(N)C(C)=C=O | 252 | -160 |  |

* * *

**C=C1OP(C)C1(C)F**

| product | barrier (kJ/mol) | reaction energy (kJ/mol) | kind |
|---|---|---|---|
| C=PC(C)(F)C(C)=O | 217 | +18 |  |
| C=PC(C)(F)C(=C)O | 252 | +74 |  |
| C=C=C(C)F.CP=O | 259 | +133 | retro-[2+2] cycloaddition |

* * *

**C[C@@H](O)[C@H](C)SCO**

| product | barrier (kJ/mol) | reaction energy (kJ/mol) | kind |
|---|---|---|---|
| C=O.C[C@@H](O)[C@H](C)S | 228 | +85 | loss of formaldehyde |
| C/C=C(/C)SCO.O | 286 | +56 | loss of water |
| C=CC(C)SCO.O | 286 | +66 | loss of water |
| C=S.C[C@@H](O)[C@H](C)O | 294 | +109 |  |
| C/C=C(/C)O.OCS | 323 | +86 |  |
| CC=O.CCSCO | 377 | +71 | loss of acetaldehyde |